Isomers by computed energy, kcal/mol (gas phase, electronic energies; best shapes found; machine-learned potential, ±0.6 kcal/mol)

isomer,energy
NC1CS/C1=N\CO,0.0
CS/C(C=N)=N\CO,6.2
NC(=C=NCO)CS,21.5
[NH3+]C1[CH-]S/C1=N\CO,65.3